Isomers, calculated energies in eV (gas phase, no zero-point energy; best shapes found; ±0.03 eV)

isomer,energy
C=C(N)C(C)(C)C(N)(O)F,0.00
CC1(C)[C@@](C)(N)O[C@]1(N)F,0.08
CC1(C)[C@@](C)(N)N[C@]1(O)F,0.27

---

isomer,energy
CNC(=O)CC(O)O,0.00
CNC(O)(O)CC=O,0.88
CN[C@@]1(O)C[C@@H](O)O1,1.28

---

isomer,energy
CC1SCCOC1(C)C,0.00
CC(C)C1(C)OCCS1,0.03
CC(C)C1CSCCO1,0.10
C=CSC(C)(O)C(C)C,0.51
C=C(SCCO)C(C)C,0.68
C=C(OCCS)C(C)C,0.75
CC(C)=C(C)OCCS,0.86

---

isomer,energy
C=C1C=P(C)(C)CC1,0.00
C=C1CCC1P(C)C,0.02
C#CC(CC)P(C)C,0.37
CP(C)C1CC12CC2,0.75